Calculated reaction energies (electronic energies, gas phase; products apart; from a machine-learned potential, ±4 kJ/mol)

reactant: CS(=O)(=O)C(N)(O)CCC(=O)O
product: CS(=O)O.NC(=O)CCC(=O)O
reaction energy: +13 kJ/mol

reactant: CS(=O)(=O)C(N)(O)CCC(=O)O
product: CS(=O)(=O)C(=O)CCC(=O)O.N
reaction energy: +64 kJ/mol

reactant: CS(=O)(=O)C(N)(O)CCC(=O)O
product: CS(=O)(=O)C1(N)CCC(O)(O)O1
reaction energy: +25 kJ/mol

reactant: CS(=O)(=O)C(N)(O)CCC(=O)O
product: CS(=O)(=O)C1(N)CCC(=O)O1.O
reaction energy: +39 kJ/mol

reactant: CS(=O)(=O)C(N)(O)CCC(=O)O
product: CS(=O)(=O)C1(O)CCC(O)(O)N1
reaction energy: +37 kJ/mol

reactant: CS(=O)(=O)C(N)(O)CCC(=O)O
product: C=S(=O)(O)C(N)(O)CCC(=O)O
reaction energy: +192 kJ/mol